Computed reactions and barriers (electronic energies, gas phase; relative to the pair in contact; products in contact; machine-learned potential, ±0.6 kcal/mol)

F/[CH:1]=C/[CH2:2][Cl:3].N#C[CH2-:4]>>N#C[CH2:4][CH:1](F)C=[CH2:2].[Cl-:3]
broken C2-Cl3; formed C1-C4
activation energy 11.8 kcal/mol, ΔE = -53.8 kcal/mol

F/C=[CH:1]/CCl.N#C[CH2-:2]>>N#C[CH2:2][CH:1]([CH-]F)CCl
formed C1-C2
activation energy 18.5 kcal/mol, ΔE = 5.9 kcal/mol